Loss of methane, calculated (gas phase, electronic energies; relative to the pair in contact; products in contact; closed-shell steps only; ±0.6 kcal/mol)

barrier, reaction energy in kcal/mol
- CS/C=C/C=O.[BH4-] → B.C.O=C/C=C/[S-]: 25.0, -4.2
- CO/C=C\C=O.[BH4-] → B.C.O=C/C=C\[O-]: 25.3, -3.8
- CS(=O)(=O)/C=C/C=O.[BH4-] → B.C.O=C/C=C/S(=O)[O-]: 40.3, 10.5
- CP(C)/C=C/C=O.[BH4-] → B.C.C/P=C\C=C\[O-]: 43.2, 15.9
- CC(C)(C)/C=C/C=O.[BH4-] → B.C.CC(C)=C/C=C\[O-]: 57.2, 26.0
- CC(=O)NCN.[Cl-] → C.NCN=C=O.[Cl-]: 79.5, 21.4